Calculated reactions and barriers (gas phase, no zero-point energy; products apart; machine-learned potential)

CC1(CCC[OH:1])[CH2:2][S:3]1 → CC1([SH:3])CCC[O:1][CH2:2]1 (rearrangement): broken O1-H4, C2-S3; formed O1-C2, S3-H4; activation energy 217 ± 2 kJ/mol   reaction energy -40 ± 2 kJ/mol

C[C:1]1(CCCO)[CH2:2][S:3]1 → C/[C:1](CCCO)=[CH:2]/[SH:3] (rearrangement): broken C1-S3, C2-H4; formed S3-H4; activation energy 222 ± 9 kJ/mol   reaction energy 14 ± 2 kJ/mol

C[C:1]1([CH2:2]CCO)C[S:3]1 → C/[C:1](C[SH:3])=[CH:2]\CCO (rearrangement): broken C1-S3, C2-H4; formed S3-H4; activation energy 238 ± 2 kJ/mol   reaction energy 16 ± 2 kJ/mol

OCCC[C:2]1([CH3:1])C[S:3]1 → OCCC[C:2](C[SH:3])=[CH2:1] (rearrangement): broken C1-H4, C2-S3; formed S3-H4; activation energy 241 ± 2 kJ/mol   reaction energy 25 ± 2 kJ/mol

OCCC[C:2]1([CH3:1])[CH2:3][S:4]1 → OCCC[C:2]([CH2:3][CH3:1])=[S:4] (rearrangement): broken C1-C2, C3-S4; formed C1-C3; activation energy 306 ± 9 kJ/mol   reaction energy 2 ± 2 kJ/mol


O=C(F)[CH:1]1C(F)=N[CH2:2]1 → O=C(F)/[CH:1]=C(\F)N=[CH2:2] (ring opening): broken C1-C2; activation energy 139 ± 2 kJ/mol   reaction energy -14 ± 2 kJ/mol

O=C(F)[CH:1]1C(F)=N[CH2:2]1 → O=C(F)/[CH:1]=C(/F)N=[CH2:2] (ring opening): broken C1-C2; activation energy 141 ± 2 kJ/mol   reaction energy -6 ± 2 kJ/mol

O=[C:1]([F:2])[CH:3]1CN=C1F → O=[C:1]=[C:3]1CN=C1F.[FH:2] (loss of hydrogen fluoride): broken C1-F2, C3-H4; formed F2-H4; activation energy 266 ± 2 kJ/mol   reaction energy 131 ± 2 kJ/mol

FC1=NC[CH:2]1C(F)=[O:1] → FC1=NC/[C:2]1=C(\F)[OH:1] ([1,3] hydrogen shift): broken C2-H3; formed O1-H3; activation energy 316 ± 2 kJ/mol   reaction energy 90 ± 2 kJ/mol